Loss of acetaldehyde, calculated (gas phase, no zero-point energy; products apart; closed-shell steps only; from a machine-learned potential)

reaction energy in kcal/mol
- CC(=O)CCCCCO → C=CCCCO.CC=O: +30.0 ± 0.4
- CC(=O)CCCCl → C=CCCl.CC=O: +32.6 ± 0.5
- CC1=C(N(C)C(C)O)C1 → CC=O.CN=C=C(C)C: -10.6 ± 0.6
- C#C[C@@](N)(F)O[C@@H](C)O → CC=O.NC(F)=C=CO: +18.7 ± 0.6
- OCCCCCF → CC=O.CCCF: +9.3 ± 0.5
- CC(=O)OCCCC(F)(F)F → CC=O.O=CCCC(F)(F)F: +31.6 ± 0.8
- CC(=O)CCCCCl → C=CCCCl.CC=O: +30.6 ± 0.6
- CCC(=O)CC(C)O → C=C(O)CC.CC=O: +27.7 ± 0.3
- CO[C@@H](C)O[C@@](C)(S)CC=O → CC=O.COC(C)OC(C)=S: +4.5 ± 0.8
- C=CCCCCOC(C)=O → C=CCCCC=O.CC=O: +29.6 ± 0.4
- C=CC(C)(S)OCC → C/C=C(\C)S.CC=O: +3.8 ± 0.6
- C=CC(=N)N(C)C(C)O → C=CC(=N)NC.CC=O: +11.4 ± 0.6